Isomers, calculated energies in kJ/mol (gas phase, no zero-point energy; best shapes found)

| isomer | energy |
|---|---|
| C/C(=C\N)CBr | 0 |
| C/C=C(/Br)CN | 29 ± 2 |
| C/C(=C/Br)CN | 31 ± 2 |
| CC1(CBr)CN1 | 61 ± 2 |

| isomer | energy |
|---|---|
| CC1(C)SCC1CO | 0 |
| C=C(CO)C(C)(C)S | 20 ± 2 |
| CC(C)(S)C1COC1 | 61 ± 2 |
| CC(CS)C1COC1 | 76 ± 2 |

| isomer | energy |
|---|---|
| CS[C@H]1C(=O)NC(=O)[C@H]1C(C)=O | 0 |
| CSCC(C(C)=O)C(=O)N=C=O | 70 ± 4 |
| CS[C@H]1C(=O)N=C(O)[C@H]1C(C)=O | 71 ± 4 |

| isomer | energy |
|---|---|
| CC(=O)[C@@H]1C(=O)NC(=O)[C@@H]1c1cccs1 | 0 |
| O=CC[C@@H]1C(=O)NC(=O)[C@@H]1c1cccs1 | 24 ± 4 |
| O=C1NC(=O)[C@H](c2cccs2)[C@@H]1[C@@H]1CO1 | 117 ± 4 |
| O=C=NC(=O)[C@@H](C[C@@H]1CO1)c1cccs1 | 188 ± 4 |

| isomer | energy |
|---|---|
| C=CC(=C)C#CC(=C)C | 0 |
| C=C(C)C=C=C1CC1=C | 117 ± 2 |
| C=C(C)C#CC1=C(C)C1 | 121 ± 2 |

| isomer | energy |
|---|---|
| S/N=C1\CCCCO1 | 0 |
| O=CCCC/C=N\S | 34 ± 9 |
| S=NC1CCCCO1 | 91 ± 9 |
| C=CCCC(O)N=S | 128 ± 9 |